Calculated reaction energies (gas phase, electronic energies; products apart; machine-learned potential, ±2 kJ/mol)

C[C@@H]1C(=C=O)[C@H]1CBr
→ C=C/C(=C/C)C(=O)Br: reaction energy -97 kJ/mol
→ C=C/C(=C\C)C(=O)Br: reaction energy -101 kJ/mol
→ C=CC(C#CO)CBr: reaction energy 84 kJ/mol
→ CC(C#CO)/C=C/Br: reaction energy 82 kJ/mol
→ CC(C=C=O)/C=C/Br: reaction energy -44 kJ/mol
→ C=CC(C=C=O)CBr: reaction energy -42 kJ/mol
→ C/C=C(C=O)\C=C\Br: reaction energy -74 kJ/mol
→ Br.C=C1C(=C=O)C1C: reaction energy 121 kJ/mol
CCC(F)(Br)SN(C)[SiH3]
→ Br.C/C=C(/F)SN(C)[SiH3]: reaction energy 88 kJ/mol
→ Br.C/C=C(\F)SN(C)[SiH3]: reaction energy 84 kJ/mol
→ C/C=C(/Br)SN(C)[SiH3].F: reaction energy 58 kJ/mol
→ CCC(F)(Br)S[SiH2]NC: reaction energy -129 kJ/mol
→ C[C@@H]1[SiH2]N(C)S[C@@]1(F)Br.[H][H]: reaction energy 62 kJ/mol
→ C=N[SiH3].CCC(F)(S)Br: reaction energy 77 kJ/mol